Isomers, calculated energies in kJ/mol (gas phase, electronic energies; best shapes found)

CO/C=C/OC=O  0
COC(=C=O)CO  85 ± 1
COC#COCO  231 ± 1

CSC(C)(C=N)/C=C/C#N  0
CS/C(C)=C\N=C\C=C=N  87 ± 3
CS/C(C)=C/N=C\C=C=N  93 ± 3
CS/C(C)=C/N1C=CC1=N  139 ± 3
CS[C@@]1(C)C=N[C@H]1C=C=N  143 ± 3
C[SH+]/C(C)=C\N=C\[CH-]C#N  169 ± 3